Lowest calculated barriers found (electronic energies, gas phase; products apart; ±0.04 eV)

# CN(/C=C/CC(=O)O)CC(N)=O
1. CN(CC(N)=O)C1CCC(=O)O1; reaction energy -0.26 eV, barrier 1.58 eV
2. CN(/C=C/CC(=O)O)CC(=N)O; reaction energy +0.58 eV, barrier 2.03 eV  ([1,3] hydrogen shift)
3. CN1CC(=O)NC1CCC(=O)O; reaction energy -0.37 eV, barrier 2.12 eV
4. C/C=C/N(C)CC(N)=O.O=C=O; reaction energy -0.16 eV, barrier 3.34 eV  (loss of carbon dioxide)
5. CN1CC(=N)OC(CC(=O)O)C1; reaction energy +0.40 eV, barrier 3.45 eV
6. CN(C/C=C/C(=O)O)CC(N)=O; reaction energy +0.19 eV, barrier 3.47 eV  ([1,3] hydrogen shift)
7. CN1CC(=O)NC(CC(=O)O)C1; reaction energy -0.46 eV, barrier 3.82 eV